Isomers by computed energy, kcal/mol (gas phase, no zero-point energy; best shapes found)

| isomer | energy |
|---|---|
| CC(=O)CC(C)O | 0.0 |
| CC(C)(O)CC=O | 4.7 ± 0.3 |
| C[C@]1(O)C[C@H](O)C1 | 20.5 ± 0.3 |

| isomer | energy |
|---|---|
| CCCC1CSC(=S)S1 | 0.0 |
| CCC1CCSC(=S)S1 | 4.4 ± 0.6 |
| CC/C=C/CSC(=S)S | 21.1 ± 0.6 |

| isomer | energy |
|---|---|
| C[C@@]1(Cl)CC[C@H](Br)N1 | 0.0 |
| C[C@@H]1CC[C@@](Cl)(Br)N1 | 6.0 ± 0.6 |
| C[C@@H](Cl)N1CC[C@@H]1Br | 27.3 ± 0.6 |
| C[C@@H]1CC[C@H](Br)N1Cl | 30.5 ± 0.6 |
| C[C@@H]1C[C@H](Br)CN1Cl | 32.6 ± 0.6 |

| isomer | energy |
|---|---|
| COC(C=N)CO | 0.0 |
| COC(C)/C=N/O | 20.4 ± 0.5 |
| COC(C)/C=[NH+]/[O-] | 32.5 ± 0.5 |
| CO[C@@H]1C[C@@H]1NO | 44.9 ± 0.5 |

| isomer | energy |
|---|---|
| CC[C@@]1(O)S[C@@H](C)[C@H](N)C1=O | 0.0 |
| CCC(=O)C(=O)[C@@H](N)[C@H](C)S | 7.7 ± 0.8 |
| CC[C@@H]1OS[C@@H](C)[C@H](N)C1=O | 17.1 ± 0.8 |
| CCC(=O)[C@H]1OS[C@@H](C)[C@@H]1N | 19.8 ± 0.8 |

| isomer | energy |
|---|---|
| CC=C=C(O)C(C)Br | 0.0 |
| CC=C=C(Br)C(C)O | 2.0 ± 0.6 |
| C[C@@H](O)C#C[C@@H](C)Br | 3.6 ± 0.6 |
| C[C@@H](Br)/C=C1/O[C@@H]1C | 5.3 ± 0.6 |